Calculated reaction energies (gas phase, electronic energies; reactants and products apart; ±0.6 kcal/mol)

Reactant: BO.N=C=NCCl
Product: OBN/C=N/CCl
Reaction energy: -60 kcal/mol

Reactant: BO.N=C=NCCl
Product: BO/C(N)=N\CCl
Reaction energy: -19 kcal/mol

Reactant: BO.N=C=NCCl
Product: N=C=NC[OH+][BH2-]Cl
Reaction energy: -1 kcal/mol

Reactant: BO.N=C=NCc1ccncc1
Product: BO/C(N)=N\Cc1ccncc1
Reaction energy: -18 kcal/mol

Reactant: BO.N=C=NCc1ccncc1
Product: N=C=NCC1C=CN(BO)C=C1
Reaction energy: -32 kcal/mol

Reactant: BO.N=C=NCc1ccncc1
Product: BOC1(CN=C=N)C=CN=CC1
Reaction energy: 17 kcal/mol

Reactant: BO.CN=C=N
Product: BOC(=N)NC
Reaction energy: -19 kcal/mol

Reactant: N=C=NCC(F)F.NO
Product: [NH-]/C(=N\CC(F)F)[NH2+]O
Reaction energy: -2 kcal/mol

Reactant: N=C=NCC(F)F.NO
Product: F.N=C=NCC(F)NO
Reaction energy: -6 kcal/mol